Calculated barriers (gas phase, no zero-point energy; relative to separate molecules; closed-shell steps only; machine-learned potential)

reaction, barrier (kcal/mol)
CC[C@H]1CCC[C@@]1(C)CCCl -> C=C[C@]1(C)CCC[C@@H]1CC.Cl | 57.5 ± 0.8
COC(C)/C=C/C#N -> C=C/C=C/C#N.CO | 70.2 ± 0.6
COC(C)/C=C/C#N -> CO/C(C)=C/CC#N | 80.7 ± 0.6
COC(C)/C=C/C#N -> C.CC(=O)/C=C/C#N | 90.1 ± 2.1
COC(C)/C=C/C#N -> COC(C)C=C=C=N | 110.1 ± 0.6
C=CC1=[O+][BH2-]1.C=Cn1nccn1 -> BC1=CCCC(n2nccn2)O1 | 19.1 ± 0.8
C=CC1=[O+][BH2-]1.C=Cn1nccn1 -> BC1=CCC(n2nccn2)CO1 | 25.4 ± 0.8
COC=C=C=C(N)ON -> C#C/C=C(/N)ON.C=O | 47.9 ± 0.7
COC=C=C=C(N)ON -> CO/C=C/C#CN.N=O | 48.1 ± 0.6
COC=C=C=C(N)ON -> C[NH2+]C(=C=C=C[O-])ON | 67.9 ± 0.7
COC=C=C=C(N)ON -> COC=C=C=[C-][NH3+].N=O | 85.2 ± 0.6